Calculated reaction energies (gas phase, no zero-point energy; relative to separate molecules; products apart, ions in contact; closed-shell steps only; from a machine-learned potential, ±0.02 eV)

reactant: CC1NCS[PH:4]1.CPC[O:3][NH:2][CH3:1]
product: CPC[O:3][PH2:4]1SCNC1C.[CH2:1]=[NH:2]
bonds: broken C1-H5, N2-O3; formed O3-P4, H5-P4
reaction energy: -0.45 eV

reactant: CO/C(=[CH:1]/C)[O:2][C:3](=S)[CH3:4]
product: COC([CH2:1]C)=[O:2].S=[C:3]=[CH2:4]
bonds: broken O2-C3, C4-H5; formed C1-H5
reaction energy: +0.08 eV

reactant: N[CH:2](C(CCl)=[CH2:1])[CH2:3][SH:4]
product: N/[CH:2]=C(/CCl)[CH3:1].[CH2:3]=[S:4]
bonds: broken C2-C3, S4-H5; formed C1-H5
reaction energy: +0.95 eV

reactant: NC(C[SH:3])[C:2](CCl)=[CH2:1]
product: N[C@@H]1C[S:3][C@:2]1(CCl)[CH3:1]
bonds: broken S3-H4; formed C1-H4, C2-S3
reaction energy: -0.34 eV

reactant: SCC(C(=[CH2:1])[CH2:2][Cl:3])[NH2:4]
product: SCC1C(=[CH2:2])[CH2:1][NH2+:4]1.[Cl-:3]
bonds: broken C2-Cl3; formed C1-N4
reaction energy: +0.76 eV

reactant: C=C(CCl)[CH:1]([NH2:2])[CH2:3]S
product: C=C(CCl)/[CH:1]=[CH:3]/S.[NH3:2]
bonds: broken C1-N2, C3-H4; formed N2-H4
reaction energy: +0.53 eV

reactant: C=C(CCl)[CH:1](N)[CH2:2][SH:3]
product: C=C(CCl)[CH2:1]N.[CH2:2]=[S:3]
bonds: broken C1-C2, S3-H4; formed C1-H4
reaction energy: +1.24 eV

reactant: C=C(CCl)[CH:1]([NH2:2])[CH2:3]S
product: C=C(CCl)[CH:1]=[NH:2].S[CH3:3]
bonds: broken C1-C3, N2-H4; formed C3-H4
reaction energy: +0.81 eV

reactant: CCONON.CPO[C:1]#C[OH:2]
product: CCONON.CPO[CH:1]=C=[O:2]
bonds: broken O2-H3; formed C1-H3
reaction energy: -1.29 eV